Computed reactions and barriers (gas phase, no zero-point energy; relative to separate molecules; products apart, ions in contact; closed-shell steps only)

C/C([S+]=O)=[CH:2]/N[O-].C1=NCC=[CH:1]1>>C1=[C:1]=C[N-]C1.CC(=S=O)[CH2:2][NH+]=O
broken C1–H3; formed H3–C2
barrier 3.15 ± 0.09 eV   reaction energy +3.01 ± 0.10 eV

N[C:1]1=C(F)[NH:2][CH2:3]C1>>N[C:1]1(C(F)=[NH:2])C[CH2:3]1
broken N2–C3; formed C1–C3
barrier 2.59 ± 0.09 eV   reaction energy +0.03 ± 0.02 eV

NC1=C(F)[NH:1]C[CH2:2]1>>NC1=[CH:2]C[N:1]=C1F.[H:3][H:4]
broken N1–H3, C2–H4; formed H3–H4
barrier 2.74 ± 0.02 eV   reaction energy +0.66 ± 0.02 eV

N[C:1]1=C(F)N[CH2:2]C1>>N[CH:1]1C[CH-:2][NH+]=C1F
broken C2–H3; formed C1–H3
barrier 2.85 ± 0.02 eV   reaction energy +1.47 ± 0.02 eV

NC1=C(F)N[CH2:1][CH2:2]1>>NC([C-](F)[NH+]=[CH2:1])=[CH2:2]
broken C1–C2
barrier 3.03 ± 0.09 eV   reaction energy +1.59 ± 0.02 eV

C1C[NH:4][C:2]([F:3])=C1[NH2:1]>>C1C[N:4]=[CH:2]C1=[NH:1].[FH:3]
broken N1–H5, C2–F3, N4–H6; formed C2–H6, F3–H5
barrier 3.23 ± 0.09 eV   reaction energy -0.04 ± 0.02 eV

N#CCOC(CC(=[NH2+:2])[OH:3])=[O:1]>>N#CC/[O+]=C(/CC(=[NH:2])[OH:3])[OH:1]
broken N2–H5, O3–H4; formed O1–H4, O3–H5
barrier 2.65 ± 0.03 eV   reaction energy +1.37 ± 0.03 eV

CC1=C([SiH3])SS[C:1]1([OH:2])[Br:3]>>Cc1c([SiH3])ss[c:1]1=[O:2].[BrH:3]
broken C1–Br3, O2–H4; formed Br3–H4
barrier 0.22 ± 0.03 eV   reaction energy -0.36 ± 0.03 eV

CC#C[C@H:1]([C@@H](CC)NC)[CH2:2][F:3]>>CC#C[C:1](C(CC)NC)=[CH2:2].[FH:3]
broken C1–H4, C2–F3; formed F3–H4
barrier 2.65 ± 0.03 eV   reaction energy +0.35 ± 0.03 eV

CC[C@H]([C@H](CF)[C:2]#[C:1]C)[NH:3]C>>CC[C@@H]1[C@H](CF)[CH:2]=[C:1](C)[N:3]1C
broken N3–H4; formed C1–N3, C2–H4
barrier 3.56 ± 0.09 eV   reaction energy -1.36 ± 0.03 eV

CC#C[C@@H:1]([CH2:2]F)[C@@H:3](CC)[NH:4]C>>CC#C/[CH:1]=[CH:2]\F.CC[CH-:3][NH2+:4]C
broken C1–C3, C2–H5; formed N4–H5
barrier 3.86 ± 0.03 eV   reaction energy +3.72 ± 0.03 eV

CC#C[C@H](CF)[C@H:1]([CH2:2]C)[NH:3]C>>CC#CC(CF)/[CH:1]=[N:3]/C.C[CH3:2]
broken C1–C2, N3–H4; formed C2–H4
barrier 4.39 ± 0.03 eV   reaction energy +0.67 ± 0.03 eV

CC[C@H:3]([C@@H:2](C#[C:1]C)CF)[NH:4][CH3:5]>>CC[CH:3]=[NH:4].C[C:1](=C=[CH:2]CF)[CH3:5]
broken C2–C3, N4–C5; formed C1–C5
barrier 4.40 ± 0.04 eV   reaction energy +0.46 ± 0.03 eV

CC1=C[C:1](=O)[CH2:2][O:3][CH2:4]1>>CC(C=[C:1]=O)=[CH2:4].[CH2:2]=[O:3]
broken C1–C2, O3–C4
barrier 2.84 ± 0.02 eV   reaction energy +1.50 ± 0.01 eV

CC1=[CH:1]C(=[O:2])COC1>>CC1=[C:1]=C([OH:2])COC1
broken C1–H3; formed O2–H3
barrier 3.15 ± 0.01 eV   reaction energy +2.18 ± 0.01 eV

CC1=CC(=[O:1])CO[CH2:2]1>>CC1=[CH:2]OCC([OH:1])=C1
broken C2–H3; formed O1–H3
barrier 3.67 ± 0.01 eV   reaction energy +0.39 ± 0.01 eV

C1=C([CH3:1])COCC1=[O:2]>>C1=C([OH:2])COCC1=[CH2:1]
broken C1–H3; formed O2–H3
barrier 3.87 ± 0.02 eV   reaction energy +0.48 ± 0.01 eV

C[C:1]1=CC(=[O:2])COC1>>C[C:1]12C=C(COC1)[O:2]2
formed C1–O2
barrier 3.89 ± 0.01 eV   reaction energy +3.12 ± 0.01 eV